Loss of hydrogen fluoride, calculated barrier (gas phase, no zero-point energy; closed-shell steps only; ±0.5 kcal/mol)

(barrier; kcal/mol)
- NNCCOF → F.NNCC=O: 32.6
- C=NC(N)(F)Cl → C=NC(=N)Cl.F: 39.8
- NC1(F)CCOCC1 → F.N=C1CCOCC1: 40.9
- C=C1NC(F)CO1 → C=C1N=CCO1.F: 46.6
- C/C(N)=N/C(C)(C)CF → CC1=NC(C)(C)CN1.F: 71.9
- [BH3-][N+](=C)CC(F)F → C=[N+]1[BH2-]C(F)C1.F: 92.9